[R]C(C)=O with ozone (addition): computed barriers against R (gas phase, no zero-point energy; relative to separate molecules; lowest routes found; ±1.6 kcal/mol)

R = chloro: CC(=O)Cl.O=[O+][O-] → O=C(Cl)COOO

| R | barrier relative to R = H (kcal/mol) | reaction energy (kcal/mol) |
|---|---|---|
| 4-methoxyphenyl | -1.7 | -39.3 |
| 4-aminophenyl | -1.4 | -38.9 |
| 2-furyl | -0.5 | -38.3 |
| 4-(trifluoromethyl)phenyl | -0.4 | -38.3 |
| H | 0.0 | -39.0 |
| chloro | 1.7 | -39.2 |
(R = H: 28.8 kcal/mol)